[R]C=CC=CC=C (ring closure (ring of 6)): calculated barriers against R (electronic energies, gas phase; lowest routes found; from a machine-learned potential, ±0.5 kcal/mol)

R = 4-pyridyl: C=C/C=C\C=C\c1ccncc1 → C1=CCC(c2ccncc2)C=C1

barrier relative to R = H, reaction energy (kcal/mol)
R = 4-pyridyl, -0.6, -13.1
R = carboxy, -0.2, -13.7
R = acetyl, -0.2, -12.8
R = dihydroxyboryl, -0.2, -15.8
R = H, 0.0, -16.8
R = aminomethyl, 0.3, -16.2
R = hydroxymethyl, 0.3, -16.4
R = silyl, 0.4, -15.0
R = dimethylphosphino, 0.7, -15.5
R = chloromethyl, 0.8, -16.8
(R = H: 31.1 kcal/mol)